Isomers, calculated energies in kcal/mol (gas phase, electronic energies; best shapes found; from a machine-learned potential, ±0.7 kcal/mol)

C=CN1N[C@]2(C)CS[C@H]1C2 < C=CN(N)C1C=C(C)CS1 < C=CN1N[C@H]2[C@H](C)CS[C@H]21 < C=CN(N)/C=C/C(C)C=S
0, 6, 16, 25